Lowest calculated barriers found (gas phase, electronic energies; products in contact; ±0.6 kcal/mol)

Start: C/C=N/C(N)(Cl)NC
  C/C=N/C(N)=[NH+]/C.[Cl-]   Ea = 5.7 kcal/mol   ΔE = -3.6 kcal/mol  (dissociation)
  C=CNC(N)(Cl)NC   Ea = 75.9 kcal/mol   ΔE = +5.3 kcal/mol  ([1,3] hydrogen shift)